Computed reactions and barriers (gas phase, electronic energies; products apart; closed-shell steps only)

C/[N:4]=[C:3](\F)C(CC=N)C(=[CH2:1])[CH3:2] → C[NH:4][C@:3]1(F)[C@H](CC=N)C(=[CH2:2])[CH2:1]1 (rearrangement): broken C2-H5; formed C1-C3, N4-H5; activation energy 63 ± 1 kcal/mol, ΔE = +12 ± 1 kcal/mol

C=C(C)C(/C(F)=N/C)[CH2:1]C=[NH:2] → C=C(C)C(/C(F)=N/C)/[CH:1]=C/[NH2:2] ([1,3] hydrogen shift): broken C1-H3; formed N2-H3; activation energy 67 ± 1 kcal/mol, ΔE = +1 ± 1 kcal/mol

C/N=C(\F)C(CC=[NH:3])[C:2](C)=[CH2:1] → C/N=C(\F)C1CC=[N:3][C:2]1(C)[CH3:1] (rearrangement): broken N3-H4; formed C1-H4, C2-N3; activation energy 75 ± 1 kcal/mol, ΔE = -20 ± 1 kcal/mol

C/N=C(\F)C(CC=[NH:3])[C:2](C)=[CH2:1] → C/N=C(\F)[C@H]1CC=[N:3][CH2:1][C@@H:2]1C (rearrangement): broken N3-H4; formed C1-N3, C2-H4; activation energy 95 ± 1 kcal/mol, ΔE = -17 ± 1 kcal/mol


O/C(=C/[OH:1])[NH:2][SH:3] → OC(C=[O:1])=[NH:2].[SH2:3] (loss of hydrogen sulfide): broken O1-H4, N2-S3; formed S3-H4; activation energy 32 ± 2 kcal/mol, ΔE = -15 ± 1 kcal/mol

O/C=C(/[OH:1])[NH:2]S → O/C=C(/[O-:1])[NH2+:2]S ([1,3] hydrogen shift): broken O1-H3; formed N2-H3; activation energy 45 ± 1 kcal/mol, ΔE = +22 ± 1 kcal/mol

O/[CH:1]=C(\NS)[OH:2] → O[CH2:1]C(NS)=[O:2] ([1,3] hydrogen shift): broken O2-H3; formed C1-H3; activation energy 45 ± 1 kcal/mol, ΔE = -25 ± 1 kcal/mol

O/[CH:1]=C(/[OH:2])[NH:3][SH:4] → O[CH:1]1C(=[O:2])[NH:3]1.[SH2:4] (loss of hydrogen sulfide): broken O2-H5, N3-S4; formed C1-N3, S4-H5; activation energy 49 ± 2 kcal/mol, ΔE = +15 ± 1 kcal/mol

O/C=[C:1](/[OH:2])[NH:3]S → OC=[C:1]=[N:3]S.[OH2:2] (loss of water): broken C1-O2, N3-H4; formed O2-H4; activation energy 63 ± 1 kcal/mol, ΔE = +25 ± 1 kcal/mol